Easiest reactions found, calculated (gas phase, electronic energies; reactants and products apart; ±2 kJ/mol)

Start: CS(=O)(=O)C1CS1.F

| product | barrier (kJ/mol) | reaction energy (kJ/mol) |
|---|---|---|
| CS(=O)(O)(F)C1CS1 | 207 | 171 |
| CF.O=S(O)C1CS1 | 328 | 74 |